Isomers by computed energy, kJ/mol (gas phase, electronic energies; best shapes found; machine-learned potential)

isomer,energy
CCNC(C)(C)PN,0
CCNPC(C)(C)N,2 ± 2
CC[NH2+]C(C)(C)[P-]N,142 ± 2

isomer,energy
C=C/C=C/Br,0
BrC1C=CC1,37 ± 1
BrC1[C@@H]2C[C@@H]12,101 ± 1

isomer,energy
CC(CC(N)=O)N(C)CO,0
CC(/C=C(\N)O)N(C)CO,92 ± 3
CC(/C=C(\N)O)[NH+](C)C[O-],158 ± 3
CC(/C=C(\[NH3+])[O-])N(C)CO,163 ± 3

isomer,energy
NC(=O)/C=C\C=C\Cl,0
NC(=O)C1C=C(Cl)C1,37 ± 2
NC(=O)[C@H]1[C@@H]2[C@@H](Cl)[C@@H]12,114 ± 2
N=C(O)[C@H]1[C@@H]2[C@@H](Cl)[C@@H]12,164 ± 2
NC(O)=C1[C@@H]2C(Cl)[C@@H]12,259 ± 2